Computed reactions, easiest found (gas phase, electronic energies; products apart; closed-shell steps only)

BC(C)(C#N)C(=C)O

| product | reaction energy (eV) | barrier (eV) |
|---|---|---|
| BN=C=C(C)C(=C)O | -0.49 ± 0.02 | 0.70 ± 0.02 |


CCN(C=C=O)NC

| product | reaction energy (eV) | barrier (eV) |
|---|---|---|
| CC/N=C/C(=O)NC | -2.49 ± 0.02 | 1.39 ± 0.03 |
| CC[N+](/C=C/[O-])=N/C | -0.33 ± 0.02 | 1.40 ± 0.03 |
| C#CO.CC/N=N/C | +1.46 ± 0.02 | 1.77 ± 0.02 |
| C=N.CC/N=C\C=O | -0.34 ± 0.02 | 1.87 ± 0.03 |
| C=[NH+]N(/C=C/[O-])CC | +1.28 ± 0.03 | 2.07 ± 0.09 |
| C=C.CN/N=C\C=O | +0.04 ± 0.02 | 2.44 ± 0.03 |
| C=N.CCNC=C=O | -0.06 ± 0.02 | 2.98 ± 0.02 |


C/C=C(/CC)C(C)(C)CBr

| product | reaction energy (eV) | barrier (eV) |
|---|---|---|
| C=CC(CC)=C(C)C.CBr | +0.76 ± 0.03 | 3.23 ± 0.03 |
| C.C=C/C(CC)=C(\C)CBr | +0.58 ± 0.03 | 3.66 ± 0.03 |


CNNC1=CCCC1OC

| product | reaction energy (eV) | barrier (eV) |
|---|---|---|
| C=O.CNNC1=CCCC1 | +0.53 ± 0.03 | 2.31 ± 0.03 |
| CN[C@@H]1CC[C@H](OC)C1=N | -0.84 ± 0.03 | 2.39 ± 0.09 |
| CNNC1=CCC=C1.CO | +0.72 ± 0.03 | 2.99 ± 0.03 |
| C=N.COC1CCC=C1N | -0.19 ± 0.03 | 3.36 ± 0.03 |


CC(=O)C(=C=O)C#N

| product | reaction energy (eV) | barrier (eV) |
|---|---|---|
| CC1=C(C#N)C(=O)O1 | +0.50 ± 0.02 | 0.61 ± 0.02 |
| N#C/C(C=O)=C1/CO1 | +1.62 ± 0.02 | 2.86 ± 0.02 |
| C=C=O.N#CC#CO | +2.70 ± 0.02 | 2.95 ± 0.03 |
| C=C=O.N=C=C=C=O | +2.11 ± 0.02 | 3.00 ± 0.02 |
| C=C(O)C(=C=O)C#N | +0.63 ± 0.02 | 3.01 ± 0.02 |


CO[C@@H](S)[C@H](C)OCC=O

| product | reaction energy (eV) | barrier (eV) |
|---|---|---|
| CC(C=S)OCC=O.CO | +0.80 ± 0.03 | 1.61 ± 0.03 |